Partners for O=C(Cl)CS: lowest computed barriers found (electronic energies, gas phase; relative to separate molecules; products apart, ions in contact; from a machine-learned potential, ±0.5 kcal/mol)

| partner | products | barrier (kcal/mol) | reaction energy (kcal/mol) |
|---|---|---|---|
| hydrogen chloride | OC(Cl)(Cl)CS | 34 | -1 |
| dimethylborane | CB(C)OC(Cl)CS | 10 | -49 |
| cyclopentadiene | SC[C@]1(Cl)O[C@H]2C=C[C@@H]1C2 | 23 | -5 |
| hydrogen cyanide | N=CO/C(Cl)=C/S | 41 | 10 |
| hydrazine | Cl.NNC(=O)CS | 1 | -18 |
| methanethiol | CSC(=O)CS.Cl | 24 | -9 |
| 2-methoxybutadiene | C=CC(Cl)(CC(=O)CS)OC | 22 | -11 |
| dimethylamine | CN(C)C(O)(Cl)CS | 24 | -15 |
| trimethylamine | C[NH+](C)C.O=C=CS.[Cl-] | 39 | 4 |
| hydrogen bromide | Cl.O=C(Br)CS | 21 | -1 |